Easiest reactions found, calculated (gas phase, no zero-point energy; relative to separate molecules; products apart, ions in contact; from a machine-learned potential)

C=C(CC)C(C)(C)[SiH3]

| product | barrier (kcal/mol) | reaction energy (kcal/mol) | kind |
|---|---|---|---|
| CCC(C[SiH3])=C(C)C | 47.5 ± 0.6 | -4.5 ± 0.6 | [1,3] shift of a group |
| CCC1(C)[SiH2]C1(C)C | 54.6 ± 0.6 | 10.7 ± 0.6 |  |
| C=C1CC[SiH2]C1(C)C.[H][H] | 79.5 ± 0.6 | 12.7 ± 0.6 | loss of hydrogen |
| CC(C)([SiH3])C1(C)CC1 | 81.3 ± 2.1 | 7.4 ± 0.6 |  |


PC(Cl)=C=CCl.S=C1CCCN1

| product | barrier (kcal/mol) | reaction energy (kcal/mol) | kind |
|---|---|---|---|
| PC(Cl)/C(=C\Cl)SC1=NCCC1 | 16.7 ± 0.8 | -27.0 ± 0.9 | addition |


C=[O+]CC(C)C

| product | barrier (kcal/mol) | reaction energy (kcal/mol) | kind |
|---|---|---|---|
| C=[O+]C(C)CC | 20.8 ± 0.2 | -4.7 ± 0.2 |  |
| C[CH+]CCOC | 26.9 ± 0.2 | 16.0 ± 0.2 |  |
| COC[C+](C)C | 27.1 ± 0.3 | 5.5 ± 0.2 | [1,4] hydrogen shift |
| C=O.C[C+](C)C | 27.3 ± 0.2 | 1.2 ± 0.2 | loss of formaldehyde |
| CC[CH+]COC | 34.5 ± 0.2 | 20.1 ± 0.2 |  |
| C[CH+]COCC | 40.8 ± 0.2 | 19.3 ± 0.2 | [1,4] shift of a group |
| CC1CC=[O+]C1.[H][H] | 45.4 ± 0.3 | 3.1 ± 0.2 | loss of hydrogen |